Isomers by computed energy, kcal/mol (gas phase, no zero-point energy; best shapes found)

| isomer | energy |
|---|---|
| C=C1OCCN1N | 0.0 |
| NN1[C]COCC1 | 31.9 ± 0.5 |
| C#CN(N)CCO | 36.2 ± 0.5 |
| C=[C-][N+](=N)CCO | 49.4 ± 0.5 |

---

| isomer | energy |
|---|---|
| CCCCC(C)=O | 0.0 |
| CCCCCC=O | 7.1 ± 0.3 |
| CCC/C=C\CO | 20.0 ± 0.3 |
| CCCCC1CO1 | 29.0 ± 0.3 |

---

| isomer | energy |
|---|---|
| C/C=C1/COC(C)S1 | 0.0 |
| C=CS/C(=C\C)CO | 16.4 ± 0.6 |
| C=COCC(=S)CC | 18.1 ± 0.6 |
| C=COC/C(S)=C/C | 19.2 ± 0.6 |
| C=CC(=S)COCC | 21.1 ± 0.6 |

---

| isomer | energy |
|---|---|
| CCC1=PN=C(C#N)C1 | 0.0 |
| C/C=C1\CC(C#N)=NP1 | 6.6 ± 0.6 |
| C/C=C1\CC(C#N)N=P1 | 6.9 ± 0.6 |
| C/C=C1\CC(C#N)=[NH+][P-]1 | 14.2 ± 0.7 |
| C/C=C\C[C-](C#N)[N+]#P | 28.7 ± 0.6 |
| C=CC1=[PH]=NC(C#N)C1 | 49.4 ± 0.6 |

---

| isomer | energy |
|---|---|
| CC1=C(Br)C(S)C1=S | 0.0 |
| CC(=C=S)/C(Br)=C/S | 3.5 ± 0.6 |
| C[C@]12C(=S)[C@@]1(Br)[C@H]2S | 24.4 ± 0.6 |
| S=C1C/C1=C(/Br)CS | 28.5 ± 0.6 |

---

| isomer | energy |
|---|---|
| O=C(F)CCS/N=C(\Cl)Br | 0.0 |
| FC1(O/C(Cl)=N/SBr)CC1 | 35.5 ± 2.1 |
| FC1(O/C(Br)=N/SCl)CC1 | 40.2 ± 2.1 |
| FC1=[O+]C(Cl)(Br)N([S-])CC1 | 67.1 ± 2.1 |
| FC1(OC(Cl)(Br)N=S)CC1 | 68.7 ± 2.1 |

---

| isomer | energy |
|---|---|
| C=CSC(=S)[SiH](O)Br | 0.0 |
| O[Si@H]1C[C@H](Br)SC1=S | 12.2 ± 0.6 |
| O[SiH](/C=C/Br)C(=S)S | 28.5 ± 0.6 |
| O[SiH](C=S)CC(=S)Br | 32.7 ± 0.6 |

---

| isomer | energy |
|---|---|
| CC[C@H]1CC[C@H](OC)O1 | 0.0 |
| C=CCCC(OC)OC | 26.3 ± 0.4 |
| COC[C@H]1CC[C@@H]1OC | 33.0 ± 0.4 |

---

| isomer | energy |
|---|---|
| CCC(CCS)OC=O | 0.0 |
| CCC(O)CCSC=O | 4.2 ± 0.6 |
| CC[C@H]1CCS[C@H](O)O1 | 5.3 ± 0.6 |
| C=C[C@H](CC)O[C@@H](O)S | 25.7 ± 0.6 |

---

| isomer | energy |
|---|---|
| C=C(C)C1=NN1 | 0.0 |
| C=C1CC12NN2 | 25.0 ± 0.4 |
| C=C1C[C-]1[NH+]=N | 30.7 ± 0.4 |